Addition, calculated barrier and reaction energy (electronic energies, gas phase; relative to separate molecules; closed-shell steps only; from a machine-learned potential, ±3 kJ/mol)

(barrier, reaction energy; kJ/mol)
C=C=CC1CO1.c1c[nH]cn1 | C=C[C@@H]([C@@H]1C=NC=N1)[C@@H]1CO1 | 202 | -75
C1=CCC=C1.C=C=COC | C=C=COCC1C=CCC1 | 246 | -89
C=CC(S)C=S.N=C(O)NN | C[C@@H](/N=C(\O)NN)[C@H](S)C=S | 222 | -86
C=C=COc1ccccc1.[SiH4] | C=C=COC1=CC([SiH3])C=CC1 | 209 | 10
C=C=CC(F)F.F | C=CC(F)C(F)F | 233 | -94
C#CCC=C=C.O=P(O)(O)O | C#CCC(C=C)OP(=O)(O)O | 122 | -106
C=C=C[Si](C)(C)C.S | C/C(S)=C/[Si](C)(C)C | 223 | -133
C=C=COC(C)=O.CCO | C=CC(OCC)OC(C)=O | 195 | -151
C=C=CCOC.C=CC(=C)C | C=C(C)C(C)CC#CCOC | 152 | -90
C=C=COC(F)(F)F.CS | CS/C(C)=C/OC(F)(F)F | 198 | -175
C=C=CS.Oc1ccccc1 | C=C(C=S)C1CC=CC=C1O | 164 | -42
BC.C=C=CS | C/[BH-]=C(/C)C=[SH+] | -15 | -226
Br.C=C=Cc1ccco1 | C=C=CC1(Br)C=CCO1 | 74 | 1
C=C=CC(F)(F)F.[SiH4] | C=CC([SiH3])C(F)(F)F | 179 | -180
C=C=C.CN=[N+]=[N-] | C#CC/[N+]([NH-])=N/C | 206 | 29